Calculated reaction energies (gas phase, electronic energies; products apart; machine-learned potential, ±0.6 kcal/mol)

CC/C=C(\O)SCCC

| product | reaction energy (kcal/mol) | kind |
|---|---|---|
| C=CC.CCCC(O)=S | 8.9 | loss of propene |
| CCC=C=O.CCCS | 17.8 |  |
| CCCSC(=O)CCC | -19.4 | [1,3] hydrogen shift |
| C.C=CC(=O)SCCC | 1.8 | loss of methane |
| CCCC(CC)C(O)=S | -14.1 | [1,3] shift of a group |
| C=C.CCC(C)C(O)=S | 10.1 | loss of ethylene |